Computed reactions, easiest found (gas phase, no zero-point energy; reactants and products apart; closed-shell steps only)

Start: O=C1SSOC=C2CN12.OC1(Br)CC1
* O=C1SSO[C@H](OC2(Br)CC2)[C@H]2CN12, barrier 44.1 ± 1.0 kcal/mol   energy change -31.8 ± 1.0 kcal/mol


Start: C=C1[SiH2]OCC(=C=CC)S1
* CC#C[C@]12CO[SiH2][C@@]1(C)S2, barrier 39.5 ± 0.7 kcal/mol   energy change -5.5 ± 0.7 kcal/mol
* CC1C#CCO[SiH2]C(=S)C1, barrier 43.6 ± 0.7 kcal/mol   energy change 5.5 ± 0.7 kcal/mol
* C=C1[SiH2]OCC(=S)/C1=C/C, barrier 52.3 ± 2.1 kcal/mol   energy change -16.3 ± 0.7 kcal/mol
* CC=C=C=CO[SiH2]C(C)=S, barrier 53.5 ± 0.7 kcal/mol   energy change 20.9 ± 0.7 kcal/mol
* C#C[SiH2]OCC(=S)/C=C/C, barrier 62.2 ± 0.7 kcal/mol   energy change 8.4 ± 0.7 kcal/mol


Start: CP(CF)CCO
* C[PH]1(CF)CCO1, barrier 49.8 ± 0.5 kcal/mol   energy change 17.5 ± 0.5 kcal/mol
* C=P(C)(F)CCO, barrier 60.9 ± 0.5 kcal/mol   energy change -12.6 ± 0.5 kcal/mol
* C=CP(C)CF.O, barrier 67.3 ± 0.5 kcal/mol   energy change 12.7 ± 0.5 kcal/mol
* CF.CP1CCO1, barrier 88.9 ± 0.5 kcal/mol   energy change 12.9 ± 0.5 kcal/mol
* C=O.CP(C)CF, barrier 95.1 ± 0.5 kcal/mol   energy change 17.8 ± 0.5 kcal/mol
* CCOP(C)CF, barrier 100.9 ± 0.5 kcal/mol   energy change -8.1 ± 0.5 kcal/mol


Start: NS(=O)(=O)CCl
* N=S(=O)(O)CCl, barrier 48.2 ± 0.4 kcal/mol   energy change 24.4 ± 0.4 kcal/mol
* NS(=O)(O)=CCl, barrier 66.6 ± 0.4 kcal/mol   energy change 50.6 ± 0.4 kcal/mol
* NS1(=O)(Cl)CO1, barrier 73.1 ± 0.5 kcal/mol   energy change 58.1 ± 0.5 kcal/mol
* Cl.O=S1(=O)CN1, barrier 80.0 ± 0.5 kcal/mol   energy change 44.0 ± 0.4 kcal/mol
* CCl.N=S(=O)=O, barrier 89.0 ± 0.4 kcal/mol   energy change 33.1 ± 0.4 kcal/mol


Start: C=CC(N)NC.Fc1ncoc1Cl
* CN/C(N)=C/CC1NC(F)=C(Cl)O1, barrier 43.3 ± 0.9 kcal/mol   energy change -8.8 ± 0.9 kcal/mol
* C=C[C@H](NC)N[C@]1(Cl)OCN=C1F, barrier 52.2 ± 0.9 kcal/mol   energy change -16.8 ± 0.9 kcal/mol


Start: C#COCOC(C)(C)Cl
* C#COCOC(=C)C.Cl, barrier 40.0 ± 0.6 kcal/mol   energy change 26.5 ± 0.6 kcal/mol
* CC(C)(Cl)OCC=C=O, barrier 46.1 ± 0.6 kcal/mol   energy change -36.3 ± 0.6 kcal/mol
* C#COCCl.CC(C)=O, barrier 65.7 ± 0.6 kcal/mol   energy change 11.4 ± 0.6 kcal/mol
* CC1(Cl)CC[C]OCO1, barrier 69.5 ± 2.1 kcal/mol   energy change 7.8 ± 0.6 kcal/mol
* C#COCO.C=C(C)Cl, barrier 70.4 ± 0.7 kcal/mol   energy change 20.9 ± 0.6 kcal/mol


Start: CC1OC(F)=C1N=C=C=O
* C/C=C(\N=C=C=O)C(=O)F, barrier 19.7 ± 0.7 kcal/mol   energy change -32.5 ± 0.7 kcal/mol


Start: CC[C@H](C)C[C@@H](CN)C(C)=O
* C.CCC(C)CC(=C=O)CN, barrier 92.0 ± 0.8 kcal/mol   energy change 27.1 ± 0.8 kcal/mol
* C=C=O.CCC(C)CCCN, barrier 92.4 ± 0.8 kcal/mol   energy change 30.1 ± 0.8 kcal/mol